Computed reactions, easiest found (electronic energies, gas phase; relative to the pair in contact; products in contact; from a machine-learned potential)

From CC#[O+].C[C@@H](Cl)[C@H]1CO1
- C=C=[OH+].C[C@@H](Cl)[C@H]1CO1: barrier 201 ± 3 kJ/mol, ΔE = +146 ± 3 kJ/mol
From CC#[O+].Cc1ccc(C(C)Cl)cc1
- CC1=C[C@@H]2[O+]=C(C)[C@H]1C=C2[C@H](C)Cl: barrier 67 ± 4 kJ/mol, ΔE = +46 ± 4 kJ/mol
From CC#[O+].CC(C)Cl
- C/C(Cl)=[O+]/C(C)C: barrier 59 ± 2 kJ/mol, ΔE = -31 ± 2 kJ/mol
From C=C(C)C(C)Cl.[NH4+]
- CC1[Cl+]C1(C)C.N: barrier 74 ± 2 kJ/mol, ΔE = +59 ± 2 kJ/mol
- C[C@H](C[NH3+])[C@@H](C)Cl: barrier 166 ± 2 kJ/mol, ΔE = -85 ± 2 kJ/mol
From OB(O)CCCl.[N-]=[N+]=[N-]
- [Cl-].[N-]=[N+]=NCCB(O)O: barrier 107 ± 3 kJ/mol, ΔE = -23 ± 3 kJ/mol
- [N-]=[N+]=NCC[B-](O)(O)Cl: barrier 153 ± 3 kJ/mol, ΔE = -3 ± 3 kJ/mol
- N#N.NO[B-](=O)CCCl: barrier 273 ± 3 kJ/mol, ΔE = +51 ± 3 kJ/mol
- N#N.[NH-]OB(O)CCCl: barrier 282 ± 3 kJ/mol, ΔE = +165 ± 3 kJ/mol
From CCCl.[N-]=[N+]=[N-]
- CCN=[N+]=[N-].[Cl-]: barrier 67 ± 2 kJ/mol, ΔE = -46 ± 2 kJ/mol
- C=C.[Cl-].[N-]=[N+]=N: barrier 118 ± 2 kJ/mol, ΔE = -16 ± 2 kJ/mol
From Nc1ccc(CCCl)cc1.[N-]=[N+]=[N-]
- [Cl-].[N-]=[N+]=NCCc1ccc(N)cc1: barrier 92 ± 4 kJ/mol, ΔE = -30 ± 4 kJ/mol
- NC1=CC=C(CCCl)[C@@H]2N=N[N-][C@H]12: barrier 183 ± 4 kJ/mol, ΔE = +123 ± 4 kJ/mol
- N[C@@]12C=CC(CCCl)=C[C@@H]1[N-]N=N2: barrier 211 ± 4 kJ/mol, ΔE = +152 ± 4 kJ/mol
- NC1=C[C@@H]2N=N[N-][C@]2(CCCl)C=C1: barrier 217 ± 4 kJ/mol, ΔE = +156 ± 4 kJ/mol
- [CH2-]Cl.[N-]=[N+]=NCc1ccc(N)cc1: barrier 440 ± 9 kJ/mol, ΔE = +292 ± 4 kJ/mol
From C#CC(C)Cl.[BH4-]
- B.C=[C-]C(C)Cl: barrier 79 ± 2 kJ/mol, ΔE = +73 ± 2 kJ/mol
- B.C#CCC.[Cl-]: barrier 88 ± 2 kJ/mol, ΔE = -51 ± 2 kJ/mol
From CSCCCl.[BH4-]
- B.CCSC.[Cl-]: barrier 98 ± 2 kJ/mol, ΔE = -49 ± 2 kJ/mol
- B.C.[S-]CCCl: barrier 152 ± 2 kJ/mol, ΔE = +69 ± 2 kJ/mol
- B.CCCl.C[S-]: barrier 169 ± 2 kJ/mol, ΔE = +73 ± 2 kJ/mol
- B.Cl.[CH2-]CSC: barrier 236 ± 9 kJ/mol, ΔE = +222 ± 9 kJ/mol
- C=C.CS.[BH3-]Cl: barrier 264 ± 2 kJ/mol, ΔE = -82 ± 2 kJ/mol
From CC(Cl)[Si](C)(C)C.[BH4-]
- B.CC[Si](C)(C)C.[Cl-]: barrier 73 ± 2 kJ/mol, ΔE = -53 ± 2 kJ/mol
From CC(=O)CC(C)Cl.[BH4-]
- B.CCCC(C)=O.[Cl-]: barrier 99 ± 2 kJ/mol, ΔE = -42 ± 2 kJ/mol
- C/C(O)=C/C(C)Cl.[BH4-]: barrier 134 ± 3 kJ/mol, ΔE = +28 ± 2 kJ/mol
- [BH3-][C@@](C)(O)C[C@H](C)Cl: barrier 210 ± 2 kJ/mol, ΔE = -47 ± 2 kJ/mol
- BO[C-](C)CC(C)Cl.[H][H]: barrier 330 ± 9 kJ/mol, ΔE = +149 ± 2 kJ/mol
From ClCCOc1ccccc1.[BH4-]
- B.CCOc1ccccc1.[Cl-]: barrier 89 ± 3 kJ/mol, ΔE = -37 ± 3 kJ/mol
- OCCCl.[BH3-]c1ccccc1: barrier 196 ± 3 kJ/mol, ΔE = -93 ± 3 kJ/mol
- C=CCl.Oc1ccccc1.[BH4-]: barrier 229 ± 3 kJ/mol, ΔE = +14 ± 3 kJ/mol
- Oc1ccccc1.[BH3-]CCCl: barrier 311 ± 9 kJ/mol, ΔE = -116 ± 3 kJ/mol
- ClCCO[BH2-]c1ccccc1.[H][H]: barrier 456 ± 9 kJ/mol, ΔE = -105 ± 3 kJ/mol